[4+2] cycloaddition, calculated reaction energy and barrier (gas phase, electronic energies; relative to separate molecules; ±4 kJ/mol)

reaction energy, barrier in kJ/mol
C1=NC=NCC1.CC(=O)[SiH2]N | C[C@@]1([SiH2]N)O[C@H]2CCN1C=N2 | -40 | 106
C=CC12[CH-][S+]1O2.CC#C/N=C/P | CC1=C=N[C@@H](P)[C@H](C23[CH-][S+]2O3)C1 | -87 | 81
C#C/C=C\F.OC1=CC/1=N/P | C#C[C@@H]1[C@H](F)[C@@H]2C(O)=C2N1P | -7 | 110
C=C1NOCO1.FC(=S)N1OC=C2ON=C21 | FC(=S)N1O[C@@H]2C3=C1N(C[C@]21NOCO1)O3 | -17 | 117
C#C/C=C\F.OC1=CC/1=N/P | O[C@@]12C=C=C[C@@H](F)[C@@H]1/C2=N/P | -96 | 131
C/C=C/N1CO1.C=c1ocn/c1=C\Cl | C[C@@H]1[C@H](Cl)c2ncoc2C[C@H]1N1CO1 | -239 | 62
C=CC#CPC.CC(F)(F)C#N | CPC1=C=CCN=C1C(C)(F)F | 0 | 139
C=C(S)C1=CC1.C=CC1(N)CO1 | N[C@@]1([C@@H]2CCC(S)=C3C[C@H]32)CO1 | -202 | 103
C=C1C(=N)P1N.C=C1CC1(C)S | C[C@@]1(S)C[C@@]12CNC1=C(C2)P1N | -220 | 97
C#C/C(P)=C/C.C=CONSC | CSNO[C@@H]1CC=C=C(P)[C@@H]1C | -77 | 125
C1=NC=NCC1.CC(=O)[SiH2]N | C[C@@]1([SiH2]N)ON2C=N[C@H]1CC2 | 77 | 171
C=C(C)O[SiH3].CNc1ncoc1Br | CNC1=N[C@@H]2C[C@@](C)(O[SiH3])[C@@]1(Br)O2 | -119 | 81